Computed reactions and their energies (gas phase, no zero-point energy; reactants and products apart; closed-shell steps only)

reaction, reaction energy (kJ/mol)
O=C(O)C(Cl)SC1=NN1>>O=C([O-])C(Cl)SC1=N[NH2+]1,76 ± 3
O=C(O)C(Cl)SC1=NN1>>N=C=N.O=C(O)C(=S)Cl,-153 ± 3
O=C(O)C(Cl)SC1=NN1>>N#CNSC(Cl)C(=O)O,-198 ± 3
O=C(O)C(Cl)SC1=NN1>>OC1(O)C(Cl)SC2=NN21,50 ± 3
O=C1COCOC1>>C1OC[C@@H]2O[C@@H]2O1,70 ± 1
O=C1COCOC1>>C=C(O)COC=O,-49 ± 1
O=C1COCOC1>>OC1=COCOC1,33 ± 1
O=C1COCOC1>>C1OCC2(CO2)O1,80 ± 1
O=C1COCOC1>>C=O.O=C1COC1,145 ± 1
O=C1COCOC1>>C=C=O.C=O.C=O,184 ± 1
C=NC(=O)C[SiH2]O>>C=NC(=C)O[SiH2]O,-38 ± 2
C=NC(=O)C[SiH2]O>>C=[SiH]O.CN=C=O,140 ± 2
C=NC(=O)C[SiH2]O>>C=N/C(O)=C/[SiH2]O,45 ± 2
C=C[SiH2]C.CC(=S)C(=N)S>>C[SiH2]C1CNC(S)=C(C)S1,-132 ± 3
C=C[SiH2]C.CC(=S)C(=N)S>>C[SiH2]C1CSC(C)=C(S)N1,-124 ± 3
C=C[SiH2]C.CC(=S)C(=N)S>>C=C[SiH](C)N/C(S)=C(/C)S,-158 ± 3
C=C[SiH2]C.CC(=S)C(=N)S>>C=C(SC(C)[SiH2]C)C(=N)S,-80 ± 3
C=C[SiH2]C.CC(=S)C(=N)S>>C=C[Si@@H](C)S[C@@H](C)C(=N)S,-179 ± 3
C=C[SiH2]C.CC(=S)C(=N)S>>C=C[SiH](C)S/C(C)=C(\N)S,-175 ± 3
C=C[SiH2]C.CC(=S)C(=N)S>>C=C[SiH2]C.CC(=S)C(N)=S,-48 ± 3
C/C=C1/CC1(C=S)N=O>>C/C=C1/CON=C1C=S,-168 ± 3
C/C=C/C(F)C#CCF>>C=C[C@@H]1/C(=C/CF)[C@H]1F,25 ± 3
C/C=C/C(F)C#CCF>>CC[C@@H]1C(=C=CF)[C@H]1F,78 ± 3
C/C=C/C(F)C#CCF>>C#CC.FC=C=CCF,158 ± 3
C/C=C/C(F)C#CCF>>C=C/C=C\C#CCF.F,18 ± 3
C/C=C/C(F)C#CCF>>CC=C=CC#CCF.F,84 ± 3
CCCN1CC(O)SN1>>C=[N+]([NH-])CCC.OC=S,133 ± 3
CCCN1CC(O)SN1>>CCCN1CC(O)S1=N,51 ± 3
CCCN1CC(O)SN1>>CCCN(CC=O)NS,49 ± 3
CCCN1CC(O)SN1>>CCCN1C=CSN1.O,57 ± 3
CCCN1CC(O)SN1>>CCCN(C)NSC=O,25 ± 3
CC1COC=CC1=S>>CC1=C(S)C=COC1,37 ± 2
CC1COC=CC1=S>>C=CC.O=CC=C=S,154 ± 2
CC1COC=CC1=S>>CC1COC=C=C1S,201 ± 2
CC1COC=CC1=S>>C=C(C)C(=S)CC=O,40 ± 2
CC1COC=CC1=S>>CC1C=[O+]CC=C1[S-],208 ± 2
CN(C)[C@@H]1N[C@@]1(C)F>>CC(=N)C(F)N(C)C,-77 ± 2
CN(C)[C@@H]1N[C@@]1(C)F>>CC1=NC1N(C)C.F,81 ± 2
CN(C)[C@@H]1N[C@@]1(C)F>>C[C-](F)/[NH+]=C\N(C)C,134 ± 2
CN(C)[C@@H]1N[C@@]1(C)F>>C=C1NC1N(C)C.F,117 ± 2
CN(C)[C@@H]1N[C@@]1(C)F>>C=C(F)C(N)N(C)C,-20 ± 2
CC(=O)N=S.N=C(CN)ON>>C/C(O)=[N+](\[S-])C(N)C(=N)ON,-126 ± 9
C/N=C1\NOCCS1>>CNC(=N)SCC=O,-177 ± 2
C/C=C(\F)CC(=O)NOC>>C/C=C(\F)C/C(O)=N\OC,19 ± 3
C/C=C(\F)CC(=O)NOC>>C/C=C(\F)CC(=N)O.C=O,-72 ± 3
C/C=C(\F)CC(=O)NOC>>C=C(F)CC.CON=C=O,113 ± 3
C/C=C(\F)CC(=O)NOC>>CC=C=CC(=O)NOC.F,110 ± 3
C/C=C(\F)CC(=O)NOC>>C/C=C(/C)F.CON=C=O,105 ± 3